Calculated reaction path (gas phase, electronic energies; from a machine-learned potential, ±0.6 kcal/mol)

C=N/C(O)=C/Br → OC1=NCC1Br (ring closure (ring of 4))

10
reactant, positions in Å
C -0.576 -0.661 -1.473
N -0.018 0.397 -1.040
C 0.381 0.439 0.305
O 1.583 1.018 0.494
C -0.383 0.020 1.318
Br 0.141 0.211 3.104
H -0.720 -1.547 -0.855
H -0.920 -0.680 -2.500
H 1.882 1.332 -0.366
H -1.362 -0.396 1.158

10
transition state, 29.1 kcal/mol above the reactant
C -0.549 -0.836 -1.040
N 0.145 0.330 -1.195
C 0.453 0.597 0.057
O 1.505 1.307 0.462
C -0.506 0.021 0.929
Br -0.109 -0.318 2.746
H -0.065 -1.699 -0.607
H -1.405 -1.024 -1.681
H 2.072 1.452 -0.303
H -1.534 0.302 0.777

10
product, -6.0 kcal/mol relative to the reactant
C -0.527 -0.921 -0.603
N 0.526 -0.019 -1.181
C 0.531 0.659 -0.092
O 1.263 1.707 0.264
C -0.549 -0.031 0.661
Br -0.048 -0.850 2.334
H -0.161 -1.928 -0.432
H -1.446 -0.932 -1.184
H 1.869 1.902 -0.460
H -1.451 0.545 0.839

Bond lengths, start to saddle to product (Å; atoms in order): C1-C5 2.88, 2.15, 1.55


C[C@@H]1CC([C@H](Cl)CN)=C1F → C=C(/C(F)=C/C)C(Cl)CN (ring opening)

21
reactant, positions in Å
C -2.570 1.478 -0.935
C -2.144 0.433 0.076
C -0.824 0.730 0.873
C -0.233 -0.515 0.225
C 1.080 -1.179 0.322
Cl 1.314 -1.758 2.024
C 2.233 -0.263 -0.040
N 3.489 -0.996 -0.029
C -1.370 -0.741 -0.436
F -1.745 -1.684 -1.294
H -3.356 1.097 -1.585
H -2.947 2.368 -0.433
H -1.724 1.768 -1.559
H -2.971 0.154 0.731
H -0.925 0.677 1.956
H -0.356 1.672 0.587
H 1.114 -2.076 -0.292
H 2.207 0.606 0.627
H 2.049 0.090 -1.057
H 3.704 -1.291 0.915
H 4.245 -0.401 -0.337

21
transition state, 34.8 kcal/mol above the reactant
C -3.156 1.252 -1.032
C -2.221 0.501 -0.137
C -0.399 1.015 0.977
C -0.065 -0.150 0.220
C 1.084 -1.075 0.410
Cl 1.138 -1.589 2.145
C 2.414 -0.444 0.047
N 3.487 -1.419 0.138
C -1.130 -0.256 -0.623
F -1.159 -0.869 -1.822
H -3.948 0.593 -1.395
H -3.635 2.066 -0.491
H -2.641 1.663 -1.898
H -2.585 0.228 0.842
H -0.241 1.052 2.052
H -0.478 1.965 0.475
H 0.946 -1.992 -0.158
H 2.547 0.449 0.669
H 2.331 -0.115 -0.991
H 3.627 -1.691 1.102
H 4.356 -1.021 -0.191

21
product, -5.0 kcal/mol relative to the reactant
C -3.140 0.673 -1.615
C -2.270 0.604 -0.403
C -0.155 1.111 1.750
C -0.062 0.245 0.738
C 0.967 -0.859 0.670
Cl 1.326 -1.521 2.303
C 2.269 -0.383 0.045
N 3.162 -1.509 -0.176
C -0.969 0.326 -0.415
F -0.360 0.031 -1.593
H -3.941 -0.065 -1.553
H -3.610 1.653 -1.696
H -2.570 0.487 -2.521
H -2.711 0.776 0.568
H 0.450 0.996 2.637
H -0.855 1.933 1.707
H 0.587 -1.702 0.100
H 2.675 0.408 0.685
H 2.022 0.059 -0.920
H 3.472 -1.885 0.710
H 3.986 -1.209 -0.679

Changing bonds at start, saddle and product (Å; atoms numbered as listed): C2-C3 1.57, 2.20, 3.06


CSC1(C)NCC12CC2 → CC1=NCC12CC2.CS (loss of methanethiol)

22
reactant, positions in Å
C 1.587 -2.525 0.554
S -0.039 -1.839 0.181
C 0.350 -0.055 0.121
C 0.925 0.459 1.418
N 1.112 0.368 -1.080
C -0.142 0.701 -1.806
C -0.872 0.649 -0.475
C -2.317 0.434 -0.187
C -1.655 1.744 0.166
H 1.488 -3.606 0.486
H 1.912 -2.264 1.558
H 2.330 -2.201 -0.173
H 0.262 0.233 2.253
H 1.897 0.008 1.615
H 1.066 1.536 1.343
H 1.647 -0.378 -1.508
H -0.473 -0.076 -2.496
H -0.110 1.664 -2.315
H -2.571 -0.233 0.624
H -2.996 0.417 -1.026
H -1.889 2.611 -0.435
H -1.474 1.948 1.213

22
transition state, 45.1 kcal/mol above the reactant
C 1.755 -3.213 0.526
S 0.683 -2.278 -0.610
C 0.358 0.576 0.007
C 0.999 0.347 1.310
N 0.860 0.494 -1.209
C -0.419 0.866 -1.864
C -0.932 1.117 -0.442
C -2.281 0.856 0.157
C -1.729 2.246 0.151
H 1.687 -4.284 0.347
H 1.456 -3.024 1.559
H 2.797 -2.912 0.416
H 0.307 -0.165 1.973
H 1.889 -0.262 1.188
H 1.258 1.315 1.752
H 1.442 -0.346 -1.430
H -0.872 0.005 -2.351
H -0.333 1.718 -2.532
H -2.299 0.305 1.086
H -3.069 0.616 -0.538
H -2.145 2.958 -0.545
H -1.372 2.661 1.082

22
product, 13.3 kcal/mol relative to the reactant
C 2.374 -3.488 -0.626
S 1.180 -2.936 -1.869
C 0.174 0.713 0.434
C 0.759 0.570 1.787
N 0.675 0.339 -0.699
C -0.537 0.837 -1.432
C -1.098 1.272 -0.078
C -2.482 1.165 0.485
C -1.832 2.513 0.328
H 2.485 -4.562 -0.752
H 2.014 -3.288 0.378
H 3.340 -3.015 -0.778
H 0.119 -0.055 2.411
H 1.744 0.115 1.716
H 0.846 1.541 2.273
H 1.190 -1.642 -1.516
H -1.073 0.032 -1.934
H -0.298 1.635 -2.134
H -2.588 0.766 1.483
H -3.273 0.904 -0.202
H -2.187 3.156 -0.464
H -1.498 3.023 1.220

Bond lengths, start to saddle to product (Å; atoms in order): S2-C3 1.83, 2.94, 4.43; N5-H16 1.01, 1.05, 2.20; S2-H16 2.80, 2.23, 1.34